Computed activation energies (gas phase, no zero-point energy; relative to separate molecules)

reaction, barrier (kcal/mol)
BO.FC(F)(F)CS >> [OH2+][BH2-]SCC(F)(F)F  19.9 ± 0.6
BO.FC(F)(F)CS >> OBSCC(F)(F)F.[H][H]  28.2 ± 0.6
BO.FC(F)(F)CS >> OBC(S)C(F)(F)F.[H][H]  46.1 ± 0.6
BO.FC(F)(F)CS >> OBCC(F)(F)F.S  53.3 ± 0.6
BO.FC(F)(F)CS >> FC(F)CS.OBF  63.0 ± 0.6
C=C(F)C(=C)Br.NC1(N)CC1Cl >> C=C(F)[C@H](Br)CN[C@@]1(N)C[C@@H]1Cl  47.6 ± 0.8
C=C(F)C(=C)Br.NC1(N)CC1Cl >> C/C(F)=C(\Br)CN[C@]1(N)C[C@H]1Cl  51.5 ± 0.8
C=C(F)C(=C)Br.NC1(N)CC1Cl >> C=C(Br)[C@](C)(F)[C@]1(Cl)CC1(N)N  57.5 ± 2.2
C=C(F)C(=C)Br.NC1(N)CC1Cl >> C/C(Br)=C(/F)C[C@H]1[C@H](Cl)C1(N)N  59.7 ± 0.8
C/C(=C(/N)Br)C1OCCO1 >> Br.CC(=C=N)C1OCCO1  34.0 ± 0.8
C/C(=C(/N)Br)C1OCCO1 >> C/C(=C/OCC=O)C(N)Br  58.7 ± 0.7
C/C(=C(/N)Br)C1OCCO1 >> CC(C=O)(CCO)C(=N)Br  76.7 ± 0.7
C/C(=C(/N)Br)C1OCCO1 >> C[C@]1(C2OCCO2)N[C@H]1Br  77.5 ± 0.7
C/C(=C(/N)Br)C1OCCO1 >> C=COC(O)/C(C)=C(\N)Br  85.4 ± 0.7
PC1(Cl)CCCNC1 >> Cl.P=C1CCCNC1  45.9 ± 0.6
PC1(Cl)CCCNC1 >> Cl.PC1=CNCCC1  55.0 ± 0.6
PC1(Cl)CCCNC1 >> C=NCCCC(P)Cl  82.4 ± 2.1
PC1(Cl)CCCNC1 >> C=CCC(P)(Cl)CN  82.9 ± 0.6
PC1(Cl)CCCNC1 >> C=NCC(P)(Cl)CC  110.7 ± 0.6
PC1(Cl)CCCNC1 >> C[C@H]1C[C@](P)(Cl)CN1  118.9 ± 0.7
FC(=S)C1C=CC1 >> C=C/C=C/C(F)=S  29.4 ± 0.5
FC(=S)C1C=CC1 >> C=C/C=C\C(F)=S  31.5 ± 0.5
FC(=S)C1C=CC1 >> F/C(S)=C1/C=CC1  62.5 ± 0.5
FC(=S)C1C=CC1 >> F[C@]1(S)[C@H]2C=C[C@H]21  62.5 ± 0.5
FC(=S)C1C=CC1 >> F[C@H]1S[C@@H]2C=C[C@H]12  64.8 ± 0.5
C[SiH](CN)CC(=N)C(N)=O >> C[SiH](CN)CC(=N)C(=N)O  53.8 ± 0.7
C[SiH](CN)CC(=N)C(N)=O >> C[Si@]1(CN)CC(=N)[C@@H](N)O1  56.0 ± 0.7
C[SiH](CN)CC(=N)C(N)=O >> C[SiH](/C=C(/[NH-])C(N)=O)C[NH3+]  56.7 ± 0.7
C[SiH](CN)CC(=N)C(N)=O >> C[SiH](/C=C(\N)C(N)=O)CN  70.3 ± 0.7
C[SiH](CN)CC(=N)C(N)=O >> C[Si@]1(CN)C[C@H](C(N)=O)N1  78.0 ± 0.7
C[SiH](CN)CC(=N)C(N)=O >> C[Si](C)(N)CC(=N)C(N)=O  78.2 ± 0.7
C[SiH](CN)CC(=N)C(N)=O >> C[SiH](CN)CC=N.N=C=O  91.5 ± 0.7